Loss of hydrogen fluoride, calculated barrier and reaction energy (electronic energies, gas phase; products apart; closed-shell steps only; from a machine-learned potential, ±0.6 kcal/mol)

(barrier, reaction energy; kcal/mol)
- C[C@@H](C[C@@](C)(Cl)OO)[C@@H](O)F → C[C@H](C=O)C[C@@](C)(Cl)OO.F: 48, +12
- C[C@@]1(F)C[C@@H](Cl)C(=O)N1 → CC1=CC(Cl)C(=O)N1.F: 50, +19
- CC(C)(C)B1OCC(F)O1 → CC(C)(C)B1OC=CO1.F: 61, +16
- CC(F)(CP)CC(=O)C#N → C/C(=C\C(=O)C#N)CP.F: 54, +13
- CNC1=C(C)CC(C)(F)O1 → CNc1oc(C)cc1C.F: 50, +8
- CC[C@@H]1N[C@@]1(C)F → C=C1NC1CC.F: 61, +27
- N[C@@]1(F)O[C@@H]1N=O → F.N=C1OC1N=O: 50, +19
- CC(C)C1(F)N=CNCN1 → CC(C)C1=NCNC=N1.F: 32, +9
- O=C1CC(F)COC1=S → F.O=C1C=CCOC1=S: 58, +10
- CC(=O)CC(F)N(C)C → CC(=O)/C=C/N(C)C.F: 34, +8
- CCC(F)NC → CC/C=N/C.F: 41, +14
- C=NS/N=C/C(C)(F)CO → C=NS/N=C/C(C)=C\O.F: 63, +3
- CC(F)(CP)CC(=O)C#N → C/C(=C\P)CC(=O)C#N.F: 61, +15
- CCC(C)(F)/C=C(/C)O → C/C=C(C)\C=C(\C)O.F: 61, +14
- CCC(C)(F)/C=C(/C)O → C=C(/C=C(/C)O)CC.F: 58, +18